Lowest calculated barriers found (electronic energies, gas phase; reactants and products apart)

reaction, reaction energy, barrier (kcal/mol)
C=C(C)CN.O=CO -> CC(C)(CN)OC=O | -18 ± 1 | 28 ± 1
C=C(C)CN.O=CO -> C=C(C)CNC(O)O | -1 ± 1 | 34 ± 1
C=C(C)CN.O=CO -> C=C(CN)CC(O)O | -3 ± 1 | 38 ± 1
C=C(C)CN.O=CO -> C=C(C)CNC=O.O | -6 ± 1 | 39 ± 1
C=C(C)CN.O=CO -> C/C(=C/N)CC(O)O | -9 ± 1 | 40 ± 1
C=C(C)CN.O=CO -> C/C(=C/N)COCO | +5 ± 1 | 50 ± 1
C=C(C)CN.O=CO -> CC(CN)COC=O | -15 ± 1 | 52 ± 1
C=C(C)CN.O=CO -> CC(C=O)(CN)CO | -4 ± 1 | 59 ± 1
C=C/C=C/CO.C=CC(=C)OC -> C=C(OC)[C@H]1CCC=C[C@H]1CO | -40 ± 1 | 17 ± 1
C=C/C=C/CO.C=CC(=C)OC -> C=CC(=C)OCC/C=C\CCO | -21 ± 1 | 59 ± 2
O=CSC1=C=NCC1 -> O=CC1=NCCC1=S | -61 ± 2 | 9 ± 2
O=CSC1=C=NCC1 -> N#CC1(SC=O)CC1 | -59 ± 2 | 19 ± 2
C/C(=C/CO)CC(=O)O -> C=C/C(C)=C\C(=O)O.O | +8 ± 1 | 54 ± 1
C/C(=C/CO)CC(=O)O -> C[C@H]1CC(=O)O[C@H]1CO | -7 ± 1 | 71 ± 1
C/C(=C/CO)CC(=O)O -> C/C(C=C=O)=C/CO.O | +35 ± 1 | 80 ± 1
C/C(=C/CO)CC(=O)O -> CC1=C[C@H](O)O[C@H]1CO | +16 ± 1 | 86 ± 1
C/C(=C/CO)CC(=O)O -> C=C1C[C@H](O)O[C@@H]1CO | +18 ± 1 | 92 ± 2
OC/C=C/C=C/C(F)(F)F -> OC[C@H]1C=C[C@@H]1C(F)(F)F | +8 ± 1 | 45 ± 1
OC/C=C/C=C/C(F)(F)F -> O/C=C/C=C\CC(F)(F)F | -6 ± 1 | 70 ± 1
OC/C=C/C=C/C(F)(F)F -> C=C/C=C/C(F)(F)F.C=O | +20 ± 1 | 74 ± 2
OC/C=C/C=C/C(F)(F)F -> C=C=C/C=C/C(F)(F)F.O | +23 ± 1 | 81 ± 1
OC/C=C/C=C/C(F)(F)F -> F.OCC=C=CC=C(F)F | +41 ± 1 | 99 ± 1
C=C(C)C1CCC1.O=[O+][O-] -> CC1(C2CCC2)COOO1 | -58 ± 1 | 3 ± 1
C=C(C)C1CCC1.O=[O+][O-] -> C=C(C)[C@H]1CC[C@H]1OOO | -47 ± 1 | 26 ± 2
C=C(C)C1CCC1.O=[O+][O-] -> C/C(=C/OOO)C1CCC1 | -44 ± 1 | 34 ± 2
C=N/C(C)=C\Br.O=C1O[SiH2]1 -> C/N=C(/C)[C@H](Br)[Si@H]1OC1=O | -34 ± 1 | 15 ± 1
C=C/C=C/N.C=[N+]=[N-] -> C=C[C@H]1N=NC[C@@H]1N | -27 ± 1 | 20 ± 1